Computed reactions, easiest found (gas phase, no zero-point energy; reactants and products apart; closed-shell steps only; machine-learned potential)

Reactions of C/N=C/c1ccco1.C=CC(=C)C

| product | reaction energy (kJ/mol) | barrier (kJ/mol) | kind |
|---|---|---|---|
| C=CC(=C)CC(NC)c1ccco1 | -52 ± 4 | 140 ± 4 | addition |
| C=C=C(C)CC1(/C=N/C)CC=CO1 | +45 ± 4 | 225 ± 4 | addition |

Reactions of ClC1(Br)CCOC=C1Br

| product | reaction energy (kJ/mol) | barrier (kJ/mol) | kind |
|---|---|---|---|
| ClC1=C(Br)C(Br)OCC1 | -15 ± 3 | 143 ± 3 | [1,3] shift of a group |
| ClC1OCCC(Br)=C1Br | -10 ± 3 | 168 ± 3 | [1,3] shift of a group |
| C=C[C@](Cl)(Br)[C@H](Br)C=O | +36 ± 3 | 324 ± 3 |  |

Reactions of CC(F)C(F)=S.N#COC(N)=O

| product | reaction energy (kJ/mol) | barrier (kJ/mol) | kind |
|---|---|---|---|
| C/C(F)=C(/F)SC(=N)OC(N)=O | -66 ± 4 | 117 ± 4 | addition |
| N=C(CC(F)C(F)=S)OC(N)=O | -111 ± 4 | 344 ± 4 | addition |

Reactions of C/N=C\C=O

| product | reaction energy (kJ/mol) | barrier (kJ/mol) | kind |
|---|---|---|---|
| C=N/C=C\O | -14 ± 2 | 140 ± 2 | [1,5] hydrogen shift |
| C=[NH+]/C=C\[O-] | +32 ± 2 | 245 ± 1 | [1,2] hydrogen shift |
| C=NC1CO1 | +64 ± 1 | 263 ± 2 |  |
| C=NC=C=O.[H][H] | +136 ± 1 | 269 ± 1 | loss of hydrogen |
| CN=C=CO | +73 ± 1 | 315 ± 2 | [1,3] hydrogen shift |

Reactions of C#C/C=N\C

| product | reaction energy (kJ/mol) | barrier (kJ/mol) | kind |
|---|---|---|---|
| C=C=CN=C | +2 ± 1 | 181 ± 2 | [1,5] hydrogen shift |
| C=NC1C=C1 | +78 ± 1 | 237 ± 8 |  |
| C1=CCNC=1 | +79 ± 1 | 394 ± 1 |  |

Reactions of Nc1ccc(C/N=C\B(O)O)cc1

| product | reaction energy (kJ/mol) | barrier (kJ/mol) | kind |
|---|---|---|---|
| N=C1C=CC(C/N=C\B(O)O)=CC1 | +111 ± 4 | 386 ± 4 |  |

Reactions of NC1=CCN=C=C1

| product | reaction energy (kJ/mol) | barrier (kJ/mol) | kind |
|---|---|---|---|
| C=C/C(N)=C\C#N | -211 ± 2 | 35 ± 2 | ring opening |
| NC1=CC2=NCC12 | +94 ± 2 | 171 ± 2 | ring closure (ring of 4) |
| NC1=C[C]N=CC1 | +23 ± 2 | 196 ± 2 | [1,6] hydrogen shift |
| Nc1ccncc1 | -316 ± 2 | 221 ± 2 | [1,5] hydrogen shift |
| NC1=CC=N[C]C1 | +26 ± 9 | 264 ± 9 | [1,4] hydrogen shift |

Reactions of C=NCc1ccccc1.NO

| product | reaction energy (kJ/mol) | barrier (kJ/mol) | kind |
|---|---|---|---|
| NOCNCc1ccccc1 | -69 ± 3 | 186 ± 3 | addition |
| C=NCC1=CC=CCC1NO | +45 ± 3 | 246 ± 3 | addition |
| C=NC[C@H]1C=CC=C[C@@H]1NO | +54 ± 3 | 268 ± 9 | addition |
| C=NC[C@H]1C=CC=C[C@@H]1ON | +74 ± 3 | 273 ± 3 | addition |
| C=NCC1=CC(NO)CC=C1 | +54 ± 3 | 277 ± 3 | addition |